Loss of formaldehyde, calculated (gas phase, electronic energies; products apart, ions in contact; closed-shell steps only; machine-learned potential)

(barrier, reaction energy; kcal/mol)
COCOC=O | C=O.COC=O | 53.5 ± 0.2 | 13.0 ± 0.2
C[C@@H](CO)NS[C@@H](Br)/C=C\O | C=O.CCNSC(Br)/C=C\O | 107.2 ± 0.8 | 23.6 ± 0.8
O=COCO | C=O.O=CO | 24.8 ± 0.2 | 16.4 ± 0.2
C[C@@]1(O)B[SiH2][C@H]1[C@](N)(F)CO | C=O.C[C@@]1(O)B[SiH2][C@H]1[C@H](N)F | 100.3 ± 0.8 | 25.2 ± 0.8
COC(S)(/C=N\O)CCl | C=O.ON/C=C(\S)CCl | 60.5 ± 0.7 | 16.3 ± 0.6
C=C(F)C(N)CO | C/C(F)=C/N.C=O | 44.5 ± 0.5 | 17.2 ± 0.5
CCC(C)C(N)(N)CCO | C=O.CCC(C)C(C)(N)N | 95.0 ± 0.7 | 19.0 ± 0.7
C=CCC(C=[N+](C)C)COC | C=O.C[N+](C)=C[C@H]1C[C@@H](C)C1 | 93.7 ± 2.1 | 3.2 ± 0.8
CC[C@@H](Cl)[C@@H](C=N)OC | C=O.CCC(Cl)/C=C/N | 54.7 ± 0.6 | 9.1 ± 0.6
CC1=C(CC=O)CCCO1 | C=C1CCCOC1=C.C=O | 68.1 ± 0.4 | 35.3 ± 0.4